Computed reactions, easiest found (gas phase, electronic energies; products apart; machine-learned potential, ±0.6 kcal/mol)

Reactions of CCC(CF)C(=O)NC

| product | barrier (kcal/mol) | reaction energy (kcal/mol) | kind |
|---|---|---|---|
| CCC(CF)/C(O)=N\C | 47.9 | 15.0 | [1,3] hydrogen shift |
| C=C(CC)C(=O)NC.F | 61.6 | 11.9 | loss of hydrogen fluoride |
| CC/C(CF)=C(/O)NC | 69.6 | 25.8 | [1,3] hydrogen shift |
| C=C.CN/C(O)=C\CF | 72.8 | 51.8 | loss of ethylene |
| CC/C(CF)=C(\[O-])[NH2+]C | 78.8 | 41.3 | [1,3] hydrogen shift |
| CCC(=C=O)CF.CN | 79.5 | 44.4 | loss of methylamine |
| CCCCF.CN=C=O | 88.3 | 19.6 |  |